[R]C=CC#N with chloride (substitution at carbon): computed barriers against R (gas phase, electronic energies; relative to the pair in contact; products in contact; closed-shell steps only; lowest routes found; from a machine-learned potential, ±2 kJ/mol)

R = trimethylsilyl: C[Si](C)(C)/C=C/C#N.[Cl-] → C[Si](C)(C)/C=C\Cl.[C-]#N

barrier, reaction energy (kJ/mol)
- H  295  162
- trimethylsilyl  297  172
- bromo  298  144
- tert-butyl  326  180
- cyclopropyl  334  187
- carbamoyl  351  212